Computed reactions, easiest found (gas phase, no zero-point energy; products apart; closed-shell steps only; machine-learned potential)

CCC(Cl)N=N

| product | reaction energy (kJ/mol) | barrier (kJ/mol) |
|---|---|---|
| CCC=[N+]=[N-].Cl | 54 ± 2 | 131 ± 2 |
| CCCCl.N#N | -224 ± 2 | 200 ± 2 |
| C1=NNCC1.Cl | -4 ± 2 | 237 ± 2 |
| CCC1N=N1.Cl | 82 ± 2 | 288 ± 2 |

* * *

CC(S)C(C)(C)C(=O)C(O)O

| product | reaction energy (kJ/mol) | barrier (kJ/mol) |
|---|---|---|
| CC(S)C(C)(C)C(=O)C=O.O | 57 ± 3 | 183 ± 3 |
| C[C@@H]1S[C@](O)(C(O)O)C1(C)C | 3 ± 3 | 187 ± 3 |
| C[C@@H](S)C(C)(C)[C@]1(O)O[C@H]1O | 70 ± 3 | 194 ± 3 |
| C=CS.CC(C)=C(O)C(O)O | 139 ± 3 | 233 ± 3 |
| CC(C)C(=O)C(O)O.CC=S | 90 ± 3 | 316 ± 3 |
| CC(S)C(C)(C)C(O)=C(O)O | 42 ± 3 | 332 ± 3 |
| C.CC(C)(C=S)C(=O)C(O)O | 83 ± 3 | 380 ± 9 |

* * *

C/C(=[NH+]/C(C)(C)C)O[N+](=O)[O-]

| product | reaction energy (kJ/mol) | barrier (kJ/mol) |
|---|---|---|
| CC(C)(C)/[NH+]=C(\O)C[N+](=O)[O-] | -130 ± 3 | 279 ± 3 |